Calculated barriers (electronic energies, gas phase; from a machine-learned potential, ±0.8 kcal/mol)

From CC1(Cl)CCOP1/N=C(/O)S

| product | barrier (kcal/mol) |
|---|---|
| CC1(Cl)CCOP1NC(=O)S | 34 |
| CC1(Cl)CCOP1N=C=O.S | 43 |
| C=C1CCOP1/N=C(/O)S.Cl | 54 |
| CC1=CCOP1/N=C(/O)S.Cl | 54 |